Calculated relative energies of isomers, kJ/mol (gas phase, no zero-point energy; best shapes found; ±2 kJ/mol)

CCCC(=N)OCC=S < C=CSNC(C=O)CC < CC[C@@H]1N[C@H]1OCC=S < CC[CH-]/[NH+]=C/OCC=S
0, 49, 118, 234

---

C=CC#CC(=O)F < C=CC(F)=C=C=O < O=C=C1CC=C1F < FC1=CCOC#C1
0, 33, 58, 292